Calculated reaction energies (gas phase, no zero-point energy; reactants and products apart; closed-shell steps only; from a machine-learned potential, ±0.6 kcal/mol)

{
  "reactant": "N=C=NC1=C(Br)CC1",
  "reactions_kcal_mol": [
    {
      "product": "C=C(Br)C(=C)N=C=N",
      "reaction_energy": -4.7,
      "type": "ring opening"
    },
    {
      "product": "N#C/N=C1/CCC1Br",
      "reaction_energy": -7.4,
      "type": "[1,5] hydrogen shift"
    },
    {
      "product": "N=C1N=C2CCC12Br",
      "reaction_energy": 32.9,
      "type": "ring closure (ring of 4)"
    },
    {
      "product": "NC1=NC12CC=C2Br",
      "reaction_energy": 22.1
    },
    {
      "product": "CCC(Br)=C=NC#N",
      "reaction_energy": 5.3
    }
  ]
}

* * *

{
  "reactant": "C[B-](=C=O)C#[O+].NC1=CNC1O",
  "reactions_kcal_mol": [
    {
      "product": "C[BH-](C#[O+])C(=O)NC1=CNC1O",
      "reaction_energy": -24.7,
      "type": "addition"
    }
  ]
}

* * *

{
  "reactant": "C#CCC(CCl)CSS",
  "reactions_kcal_mol": [
    {
      "product": "C#CCC(=C)CSS.Cl",
      "reaction_energy": 17.5,
      "type": "loss of hydrogen chloride"
    },
    {
      "product": "C=C=C.SSC/C=C\\Cl",
      "reaction_energy": 23.8
    }
  ]
}

* * *

{
  "reactant": "N[C@H](S)O[C@H]1C[C@@]1(N)F",
  "reactions_kcal_mol": [
    {
      "product": "N[C@@]1(F)C[C@@H]1O[C@H]([NH3+])[S-]",
      "reaction_energy": 13.5,
      "type": "[1,3] hydrogen shift"
    }
  ]
}